Calculated reaction energies (electronic energies, gas phase; closed-shell steps only; ±0.4 kcal/mol)

reactant: CC#C[C@H:2]1[C@@H:1]2CCC[C@@H:3]21
product: CC#C[CH:2]=[C:1]1CCC[CH2:3]1
bonds: broken C1–H4, C2–C3; formed C3–H4
reaction energy: -8.8 kcal/mol

reactant: CC#C[C@H:1]1[C@@H]2CC[CH2:3][C@@H:2]21
product: CC#C[CH2:1]C1CC[CH:3]=[CH:2]1
bonds: broken C1–C2, C3–H4; formed C1–H4
reaction energy: -4.8 kcal/mol

reactant: C(#C[CH3:3])[C@@H:2]1[C@H]2CCC[C@H:1]21
product: C(=C=[CH2:3])=[CH:2]C1CCC[CH2:1]1
bonds: broken C1–C2, C3–H4; formed C1–H4
reaction energy: 7.3 kcal/mol

reactant: C[C:4]#C[C@H:2]1[C@@H:1]2CCC[C@@H:3]21
product: C[CH:4]=C=[CH:2][C:1]1=[CH:3]CCC1
bonds: broken C1–H5, C2–C3; formed C4–H5
reaction energy: -5.6 kcal/mol